Lowest calculated barriers found (gas phase, electronic energies; relative to separate molecules; products apart, ions in contact; closed-shell steps only)

**CC(C)(C)[NH2+]CBr**

| product | reaction energy (eV) | barrier (eV) |
|---|---|---|
| Br.C=[NH+]C(C)(C)C | 0.42 ± 0.02 | 2.30 ± 0.02 |
| C.CC(C)=[NH+]CBr | 0.39 ± 0.02 | 3.23 ± 0.02 |
| C.CC1(C)[NH2+]C1Br | 1.18 ± 0.02 | 4.82 ± 0.09 |

**CC(=O)CC=[N+]=[N-]**

| product | reaction energy (eV) | barrier (eV) |
|---|---|---|
| C[C@]12C[C@H]1N=NO2 | 0.98 ± 0.02 | 1.42 ± 0.02 |
| CC(=O)CC1N=N1 | 0.30 ± 0.02 | 1.87 ± 0.09 |
| C=C/N=N\C(C)=O | 0.42 ± 0.02 | 2.25 ± 0.09 |
| O=C1CC=NNC1 | -0.61 ± 0.02 | 2.28 ± 0.02 |
| CC(=O)/C=C/N=N | 0.10 ± 0.02 | 2.30 ± 0.02 |

**Cc1coc(=N)o1**

| product | reaction energy (eV) | barrier (eV) |
|---|---|---|
| CC1[C]OC(=N)O1 | 1.91 ± 0.02 | 2.72 ± 0.02 |
| CC(=O)C1OC1=N | 1.00 ± 0.02 | 2.78 ± 0.02 |
| C/C(O)=C/OC#N | 0.89 ± 0.02 | 2.84 ± 0.02 |
| C/C(=C/O)OC#N | 0.91 ± 0.02 | 2.91 ± 0.02 |
| C=C=COC(=N)O | 1.28 ± 0.02 | 3.63 ± 0.02 |
| C=C=COC(N)=O | 0.39 ± 0.02 | 4.11 ± 0.02 |

**C=[N+]=[N-].C=[N+]=[N-]**

| product | reaction energy (eV) | barrier (eV) |
|---|---|---|
| N#[N+]CCN=[N-] | -0.43 ± 0.09 | 1.03 ± 0.02 |
| C=NN=C.N#N | -2.94 ± 0.02 | 1.04 ± 0.02 |
| C=C.N#N.N#N | -5.04 ± 0.02 | 1.27 ± 0.02 |
| C=N/N=N/N=C | -0.28 ± 0.02 | 1.50 ± 0.02 |
| C=NN1[N-][N+]1=C | 2.20 ± 0.02 | 2.64 ± 0.02 |